[R]CN=C=N with phosphaethene (addition): calculated barriers against R (gas phase, electronic energies; relative to separate molecules; lowest routes found)

R = cyano: C=P.N#CCN=C=N → CPN(C#N)CC#N

| R | barrier (kcal/mol) | reaction energy (kcal/mol) |
|---|---|---|
| methyl | 12.7 ± 0.5 | -38.2 ± 0.5 |
| carboxy | 13.4 ± 0.6 | -37.7 ± 0.6 |
| H | 13.5 ± 0.4 | -37.5 ± 0.4 |
| silyl | 14.1 ± 0.5 | -36.4 ± 0.5 |
| methoxy | 14.7 ± 0.6 | -38.8 ± 0.6 |
| ethynyl | 14.8 ± 0.6 | -37.2 ± 0.6 |
| chloromethyl | 14.8 ± 0.6 | -36.9 ± 0.6 |
| fluoromethyl | 15.0 ± 0.6 | -36.3 ± 0.6 |
| 4-methoxyphenyl | 15.1 ± 1.0 | -38.6 ± 1.0 |
| cyano | 15.3 ± 0.6 | -36.7 ± 0.6 |
| hydroxymethyl | 17.1 ± 0.6 | -37.6 ± 0.6 |
| amino | 17.1 ± 0.5 | -38.7 ± 0.5 |
| methoxymethyl | 17.3 ± 0.6 | -36.9 ± 0.6 |
| dimethylamino | 17.7 ± 0.6 | -38.9 ± 0.6 |
| methoxycarbonyl | 17.8 ± 0.7 | -37.4 ± 0.7 |